Isomers by computed energy, kcal/mol (gas phase, electronic energies; best shapes found; ±0.6 kcal/mol)

| isomer | energy |
|---|---|
| CSC1C=C(O)CC1 | 0.0 |
| CCC(O)C(C)=C=S | 17.6 |
| CCC(O)C#CSC | 33.3 |
| CCC1O/C1=C/SC | 37.7 |

---

| isomer | energy |
|---|---|
| CC1=NC(=O)C(C)C(=N)C1=O | 0.0 |
| C=C(N=C=O)N/C(C=O)=C\C | 10.5 |
| C/C=C1\NC(C)(N=C=O)C1=O | 13.2 |

---

| isomer | energy |
|---|---|
| CC(=O)C1(C=O)CNC1 | 0.0 |
| CC1(O)N2CC1(C=O)C2 | 38.5 |
| CC(O)=[N+]1CC(=C[O-])C1 | 42.3 |
| C=[N+]1C/C(=C/[O-])C1(C)O | 47.2 |

---

| isomer | energy |
|---|---|
| C/N=N/C(C)=C(/N)CS | 0.0 |
| CC1=NN(C)SCC1N | 0.1 |
| CN/N=C(/C)C(N)C=S | 11.1 |
| C/N=N/[C@@H](C)[C@@H](N)C=S | 11.4 |
| C=C1NN(C)SCC1N | 12.2 |
| CSN(C)/N=C(/C)C=N | 16.3 |
| C/C=N/N(C)SCC=N | 17.9 |